[1,3] hydrogen shift, calculated (electronic energies, gas phase; closed-shell steps only)

(reaction energy; kcal/mol)
O=C1CSC(=S)N1 | O=C1CSC(S)=N1 | 13.9 ± 0.5
C=C[C@@](N)(CC)[C@H]([SiH3])CC | C=[C-][C@@]([NH3+])(CC)[C@H]([SiH3])CC | 70.2 ± 0.7
CN1NCPC=C1O | CN1NCPCC1=O | -17.5 ± 0.6
CC=C=C(Cl)C(=O)OC | C=C/C=C(/Cl)C(=O)OC | -14.1 ± 0.6
CNC1(CF)COCN1 | C[NH2+]C1([CH-]F)COCN1 | 63.4 ± 0.7
COC[NH+]1CC1[SiH3] | C[OH+]CN1CC1[SiH3] | 28.5 ± 0.5
CC/C(C=N)=N/CS | C/C=C(\C=N)NCS | -4.3 ± 0.6
C[C@@H]1C2=C(S)OC[C@@H]1OC2 | C[C@H]1[C@@H]2COC(=S)[C@H]1CO2 | -40.0 ± 0.7
CC#COCC(N)N=S | CC#COC/C(N)=N\S | -25.2 ± 2.1
CBO[C@@H]1C2=C(O)C[C@]21Cl | CBO[C@@H]1[C@H]2C(=O)C[C@@]12Cl | -47.1 ± 0.7
CC/C=[NH+]/COC | CC/C=N/C[OH+]C | 27.8 ± 0.5
CO/N=C(/C)Br | C=C(Br)NOC | 16.8 ± 0.4
C=C(P)[C@@H](CC)C[C@H](Cl)C=S | CC[C@@H](C[C@H](Cl)C=S)C(C)=P | -1.0 ± 0.8
C=NC(=O)/C=C\N | C=NC(=O)CC=N | 10.3 ± 0.5
CC(=O)SOCNCl | C=C(O)SOCNCl | 17.9 ± 0.6
C#C/C(N)=C\C | C#C/C([NH3+])=[C-]\C | 65.2 ± 0.4
CC1=NC(=S)C[SiH2]1 | CC1=NC(S)=C[SiH2]1 | 3.3 ± 0.5
CCC/N=N/CO | CC/C=N/NCO | -2.7 ± 0.5
S/N=C/C1(Br)CC1 | S=NCC1(Br)CC1 | 18.2 ± 2.1
CC1(C)CC(=O)NO1 | CC1(C)CC(O)=NO1 | 3.9 ± 0.6
C=NC(=S)[C@@H](C)[C@@H](C)N | C=N/C(S)=C(/C)C(C)N | 6.5 ± 0.6
CN(N)C(C=O)/C=C\N | CN(N)C(/C=C\N)=C/O | 2.5 ± 0.6
C=C(C(=O)S)C(=O)NC | C=C(C(=O)NC)C(O)=S | 4.0 ± 0.6
O=C1CSC(=S)N1 | OC1=NC(=S)SC1 | 14.8 ± 0.5
CCSSC(C)C=O | CCSS/C(C)=C\O | 4.5 ± 0.6